Hydrogen transfer between molecules, calculated (gas phase, electronic energies; relative to separate molecules; products in contact; machine-learned potential)

barrier, reaction energy in kcal/mol
- C/N=C(\N)C=O.CC/C=C(/O)S → CC/C=C(/O)[S-].CNC(=[NH2+])C=O: 2.5 ± 0.8, +0.7 ± 0.8
- C=C(P)CCO.S=C=C1NN1 → C=C([PH-])CCO.[S+]#CC1NN1: 20.2 ± 0.8, +14.4 ± 2.1
- C=C(P)CCO.S=C=C1NN1 → C=C([PH-])CCO.S=CC1=[NH+]N1: 21.6 ± 2.1, +7.3 ± 2.1
- CSC(F)NS.N=CC=C=C=S → CS/C(F)=[NH+]\S.[NH-]/C=C\C=C=S: 35.1 ± 2.2, +26.9 ± 2.2